Computed reactions, easiest found (gas phase, electronic energies; products apart; closed-shell steps only)

**COC#CC(C)ON[SiH3]**
1. CO[C][C@@H]1[SiH2]NO[C@H]1C; barrier 41.9 ± 0.6 kcal/mol; reaction energy -6.7 ± 0.6 kcal/mol
2. COC#CC(C)O[SiH2]N; barrier 45.3 ± 0.7 kcal/mol; reaction energy -81.5 ± 0.6 kcal/mol
3. CC=C=COC.O=N[SiH3]; barrier 48.2 ± 0.7 kcal/mol; reaction energy 27.4 ± 2.1 kcal/mol
4. COC#CC(C)=O.N[SiH3]; barrier 69.1 ± 0.6 kcal/mol; reaction energy -39.3 ± 0.6 kcal/mol

---

**CC(C)(O)C#CBr**
1. CC(C)=C=C(O)Br; barrier 62.4 ± 0.5 kcal/mol; reaction energy -6.2 ± 0.5 kcal/mol  ([1,3] shift of a group)
2. C=C(C)C#CBr.O; barrier 69.2 ± 0.5 kcal/mol; reaction energy 11.6 ± 0.5 kcal/mol  (loss of water)
3. C#CBr.CC(C)=O; barrier 74.1 ± 0.5 kcal/mol; reaction energy 12.0 ± 0.5 kcal/mol  (loss of acetone)
4. CC1(C)O/C1=C/Br; barrier 79.0 ± 0.5 kcal/mol; reaction energy -3.4 ± 0.5 kcal/mol
5. C#CBr.C=C(C)O; barrier 81.9 ± 0.5 kcal/mol; reaction energy 23.1 ± 0.5 kcal/mol
6. C.CC(=O)C#CBr; barrier 91.0 ± 0.5 kcal/mol; reaction energy 9.6 ± 0.5 kcal/mol  (loss of methane)
7. CC1(C)OC=C1Br; barrier 99.4 ± 0.5 kcal/mol; reaction energy -7.9 ± 0.5 kcal/mol

---

**C=C(C)C(C=N)OC**
1. C=C(C)/C=C\N.C=O; barrier 52.5 ± 0.6 kcal/mol; reaction energy 8.6 ± 0.6 kcal/mol  (loss of formaldehyde)
2. CO[C@@H]1[C@@H]2NC[C@]12C; barrier 61.3 ± 0.6 kcal/mol; reaction energy 23.1 ± 0.6 kcal/mol
3. C=C(C)/C(=C\N)OC; barrier 67.1 ± 0.6 kcal/mol; reaction energy 0.8 ± 0.6 kcal/mol  ([1,3] hydrogen shift)
4. C=C1CNCC1OC; barrier 74.2 ± 0.6 kcal/mol; reaction energy -3.8 ± 0.6 kcal/mol

---

**COC1=C2C1[S+]2[BH2-]C(=S)Cl**
1. COC1=CC/1=[S+]\[BH2-]C(=S)Cl; barrier 28.7 ± 0.7 kcal/mol; reaction energy -42.5 ± 0.7 kcal/mol  (ring opening)
2. COC1=CC/1=[S+]/[BH2-]C(=S)Cl; barrier 31.3 ± 0.7 kcal/mol; reaction energy -44.1 ± 0.7 kcal/mol  (ring opening)

---

**C#C/C(C)=C\C(Br)=N\OC**
1. CON1C=C=C(C)C=C1Br; barrier 28.7 ± 0.7 kcal/mol; reaction energy 12.0 ± 0.7 kcal/mol  (ring closure (ring of 6))

---

**C#CC#C/N=C(\N)Br**
1. C#CC=C=NC(=N)Br; barrier 39.1 ± 0.6 kcal/mol; reaction energy 2.5 ± 0.6 kcal/mol  ([1,5] hydrogen shift)